Computed barriers and reaction energies (electronic energies, gas phase; relative to the pair in contact; products in contact; closed-shell steps only; machine-learned potential)

CN(C)C1[O:1][CH2:2]1.C[S-:3]>>CN(C)C([O-:1])[CH2:2][S:3]C
broken O1-C2; formed C2-S3
Ea = 41 ± 2 kJ/mol, ΔE -76 ± 2 kJ/mol

C[C:1](C)(C1CO1)[CH3:2].O=[N+:3]=O>>C[C+:1](C)C1CO1.O=[N+:3]([O-])[CH3:2]
broken C1-C2; formed C2-N3
Ea = 211 ± 3 kJ/mol, ΔE -92 ± 3 kJ/mol

C[C+:3](C)C.F[C:1](F)(OC1CO1)[F:2]>>C[C:3](C)(C)[F:2].F[C:1](F)=[O+]C1CO1
broken C1-F2; formed F2-C3
Ea = 51 ± 4 kJ/mol, ΔE +38 ± 4 kJ/mol

C[C+:3](C)C.FC(F)(F)O[CH:1]1O[CH2:2]1>>C[C:3](C)(C)[CH2:2]O/[CH:1]=[O+]/C(F)(F)F
broken C1-C2; formed C2-C3
Ea = 110 ± 4 kJ/mol, ΔE -151 ± 4 kJ/mol

[O-]P(O)(O)=[O:3].c1ccc(OC2[O:1][CH2:2]2)cc1>>O=P(O)(O)[O:3][CH2:2]C(Oc1ccccc1)[O-:1]
broken O1-C2; formed C2-O3
Ea = 76 ± 4 kJ/mol, ΔE +8 ± 4 kJ/mol

[O-]P(O)(O)=[O:3].c1ccc(O[CH:1]2C[O:2]2)cc1>>O=P(O)(O)[O:3][CH:1](C[O-:2])Oc1ccccc1
broken C1-O2; formed C1-O3
Ea = 117 ± 4 kJ/mol, ΔE +75 ± 4 kJ/mol

COC/[CH:1]=[CH:2]\C.[O-][N+:4](=[CH2:3])[O-:5]>>COC[C@@H:1]([C@@H:2](C)[O-:5])[CH2:3][N:4]=O
broken N4-O5; formed C1-C3, C2-O5
Ea = 121 ± 3 kJ/mol, ΔE -40 ± 3 kJ/mol

C[O-:2].c1cc([CH:1]2CO2)ccn1>>C1=CC(=[C:1]2CO2)C=C[N-]1.C[OH:2]
broken C1-H3; formed H3-O2
Ea = 28 ± 3 kJ/mol, ΔE +19 ± 3 kJ/mol

C[O-:2].c1cc(C2O[CH2:1]2)ccn1>>C[OH:2].c1cc(C2O[CH-:1]2)ccn1
broken C1-H3; formed H3-O2
Ea = 47 ± 3 kJ/mol, ΔE +44 ± 3 kJ/mol

C[O-:3].c1cc([CH:1]2C[O:2]2)ccn1>>C[O:3][CH:1](C[O-:2])c1ccncc1
broken C1-O2; formed C1-O3
Ea = 58 ± 3 kJ/mol, ΔE -88 ± 3 kJ/mol

C[O-:2].c1cc(C2CO2)[cH:1]cn1>>C[O:2][C@H:1]1C=N[CH-]C=C1[C@H]1CO1
formed C1-O2
Ea = 59 ± 3 kJ/mol, ΔE +46 ± 3 kJ/mol

C[O-:3].c1cc([CH:1]2O[CH2:2]2)ccn1>>C[O:3][CH2:2]O[CH:1]=C1C=C[N-]C=C1
broken C1-C2; formed C2-O3
Ea = 169 ± 3 kJ/mol, ΔE -58 ± 3 kJ/mol

[Cl-:3].c1ccc(C[CH:2]2O[CH2:1]2)cc1>>c1ccc(C[CH:2](O[CH2-:1])[Cl:3])cc1
broken C1-C2; formed C2-Cl3
Ea = 277 ± 3 kJ/mol, ΔE +251 ± 3 kJ/mol

[Cl-:4].c1ccc(C[CH:3]2[CH2:1][O:2]2)cc1>>[O-:2][Cl:4].c1ccc(C[CH:3]=[CH2:1])cc1
broken C1-O2, O2-C3; formed O2-Cl4
Ea = 316 ± 3 kJ/mol, ΔE +233 ± 3 kJ/mol

C[O+:4]=[CH2:3].O1[CH2:1][CH2:2]1>>C[O+:4]1[CH2:2]O[CH2:1][CH2:3]1
broken C1-C2; formed C1-C3, C2-O4
Ea = 72 ± 1 kJ/mol, ΔE -198 ± 1 kJ/mol

C[O+:5]=[CH2:4].[CH2:1]1[O:2][CH2:3]1>>C[O+:5]1[CH2:3][CH2:4]1.[CH2:1]=[O:2]
broken C1-C3, O2-C3; formed C3-C4, C3-O5
Ea = 78 ± 1 kJ/mol, ΔE -82 ± 1 kJ/mol

C[O+]=[CH2:3].O1[CH2:1][CH2:2]1>>CO[CH2:3][CH2:2][O+]=[CH2:1]
broken C1-C2; formed C2-C3
Ea = 84 ± 1 kJ/mol, ΔE -158 ± 1 kJ/mol